[1,4] hydrogen shift, calculated reaction energy and barrier (gas phase, electronic energies; closed-shell steps only)

(reaction energy, barrier; kJ/mol)
CS/C=C/F → C=[S+][CH-]CF: 129 ± 2, 334 ± 1
C=CC(=N)C(N)=O → C=CC(=[NH2+])C(=N)[O-]: 109 ± 2, 128 ± 2
CC(O)(S)P/C=C/N → CC([O-])(S)PCC=[NH2+]: 152 ± 2, 173 ± 3
C=C1COB(C)C([SiH2]C)C1=O → C=C1COB(C)C([SiH-]C)C1=[OH+]: 170 ± 3, 236 ± 3
C=C=C1C=CSCC1=O → C=Cc1cc[s+]cc1[O-]: -41 ± 3, 337 ± 9
C=C(NNC)C(C)N → C[N-]/[NH+]=C(\C)C(C)N: 32 ± 2, 167 ± 2
CCC1C=C(SS)C(C)=CS1 → CCC1CC(=S=S)C(C)=CS1: -17 ± 3, 196 ± 9
CSP(O)C(S)C(N)N → CSP(O)[C@H]([S-])[C@H](N)[NH3+]: 35 ± 3, 43 ± 3
C[C@]1(O)PCC=N[C@H]1CN → C[C@]1([O-])PCC=[NH+][C@H]1CN: 154 ± 3, 179 ± 3
N=C(O)C(F)=C=C=S → N=C([O-])/C(F)=C/C#[S+]: 110 ± 3, 146 ± 2
C=NC(=C)N=C → [CH]/N=C(/C)N=C: 103 ± 2, 229 ± 2
OCN(S)C#CC1OCO1 → OC[N+]([S-])=C=CC1OCO1: -4 ± 3, 185 ± 3